Calculated relative energies of isomers, kcal/mol (electronic energies, gas phase; best shapes found; from a machine-learned potential)

isomer,energy
C/[Si-]=[O+]\[C@@H]1C[C@@H]1C#N,0.0
C[Si@@H]1O[C@@]12C[C@@H]2C#N,2.9 ± 0.6
C=[Si-]/[O+]=C/CCC#N,32.3 ± 0.6

isomer,energy
CC/C(=C/C(C)C)C(=O)F,0.0
CCOC(F)=C=CC(C)C,49.1 ± 0.7
C/C=[O+]/[C-](F)/C=C\C(C)C,77.4 ± 2.1

isomer,energy
NC(=O)C(O)/N=C/[SiH3],0.0
N[C@@H]1O[C@H]([SiH3])N=C1O,8.2 ± 0.6
N=C(O)C(O)/N=C/[SiH3],18.2 ± 0.6
NC(=O)C(O)NC=[SiH2],20.6 ± 0.6

isomer,energy
CC(C)C1=CCC(Cl)C1,0.0
C=C[C@]1(C)CC[C@@H](Cl)C1,4.6 ± 0.6
C[C@@H]1C[C@]12CC[C@@H](Cl)C2,9.7 ± 0.6